Computed reactant, transition state and product (gas phase, electronic energies; ±0.6 kcal/mol)

BrC12CSCN1O2 → O=C1CSCN1Br

11
reactant, positions in Å
Br -0.875 -2.538 -0.867
C -0.115 -0.983 -0.056
C 0.777 -0.183 -0.968
S 1.060 1.365 -0.080
C -0.520 1.170 0.806
N -0.934 -0.231 0.832
O 0.249 -1.080 1.262
H 1.723 -0.695 -1.128
H 0.278 -0.030 -1.922
H -1.332 1.692 0.300
H -0.419 1.542 1.822

11
transition state, 30.3 kcal/mol above the reactant
Br -1.426 -1.950 -1.102
C 0.046 -0.956 0.161
C 0.979 -0.233 -0.810
S 0.721 1.529 -0.447
C -0.675 1.186 0.674
N -0.960 -0.204 0.780
O 0.526 -1.610 1.144
H 2.005 -0.515 -0.588
H 0.734 -0.445 -1.843
H -1.603 1.670 0.352
H -0.452 1.558 1.678

11
product, -38.7 kcal/mol relative to the reactant
Br -2.435 -1.164 0.685
C 0.257 -1.053 0.062
C 1.410 -0.111 -0.238
S 0.707 1.455 -0.809
C -0.885 1.072 -0.029
N -0.940 -0.375 -0.048
O 0.377 -2.216 0.352
H 1.991 0.009 0.676
H 2.041 -0.543 -1.008
H -1.684 1.494 -0.632
H -0.944 1.460 0.989

Bond lengths, start to saddle to product (Å; atoms in order): Br1–C2 1.91, 2.18, 2.77; N6–O7 1.52, 2.08, 2.30; Br1–N6 2.87, 2.61, 1.84


CCC(C)(Cl)CC=O → CC/C(C)=C/C=O.Cl (loss of hydrogen chloride)

19
reactant, positions in Å
C -1.585 1.240 0.179
C -0.727 0.812 -1.006
C 0.283 -0.286 -0.668
C -0.419 -1.559 -0.226
Cl 1.115 -0.690 -2.240
C 1.371 0.266 0.278
C 1.695 -0.388 1.596
O 1.201 -1.373 2.082
H -0.979 1.560 1.028
H -2.233 0.435 0.517
H -2.217 2.079 -0.105
H -0.180 1.668 -1.404
H -1.367 0.443 -1.809
H -1.165 -1.819 -0.975
H 0.282 -2.381 -0.120
H -0.907 -1.416 0.735
H 2.324 0.326 -0.251
H 1.140 1.305 0.533
H 2.493 0.155 2.139

19
transition state, 42.9 kcal/mol above the reactant
C -1.805 1.343 0.075
C -0.748 0.851 -0.931
C 0.081 -0.165 -0.239
C -0.436 -1.539 -0.104
Cl 1.705 -0.626 -2.294
C 1.259 0.273 0.439
C 1.858 -0.460 1.584
O 1.509 -1.543 1.991
H -1.340 1.786 0.954
H -2.451 0.530 0.401
H -2.424 2.098 -0.402
H -0.125 1.678 -1.260
H -1.227 0.406 -1.799
H -1.189 -1.751 -0.855
H 0.369 -2.265 -0.143
H -0.865 -1.617 0.902
H 1.864 -0.050 -0.580
H 1.394 1.350 0.481
H 2.698 0.075 2.057

19
product, +7.2 kcal/mol relative to the reactant
C -2.044 1.317 -0.069
C -0.726 0.925 -0.739
C 0.048 -0.050 0.097
C -0.561 -1.409 0.274
Cl 2.218 -0.653 -2.744
C 1.222 0.319 0.652
C 2.062 -0.529 1.511
O 1.773 -1.643 1.899
H -1.856 1.814 0.881
H -2.664 0.443 0.125
H -2.608 1.995 -0.705
H -0.126 1.815 -0.928
H -0.936 0.460 -1.706
H -1.382 -1.552 -0.425
H 0.180 -2.193 0.136
H -0.939 -1.528 1.290
H 1.841 -0.396 -1.545
H 1.598 1.319 0.470
H 3.026 -0.077 1.805

Bond lengths, start to saddle to product (Å; atoms in order): C3–Cl5 1.82, 2.66, 3.63; C6–H17 1.09, 1.23, 2.39; Cl5–H17 2.54, 1.82, 1.28